Calculated relative energies of isomers, kJ/mol (gas phase, no zero-point energy; best shapes found; machine-learned potential, ±1.8 kJ/mol)

isomer,energy
C=NC1(C(=C)C)C=CCC1,0
C=C(C)/C(=N/C)C1C=CC1,98
C=N[C@]1(C(=C)C)[C@@H]2CC[C@@H]21,123

isomer,energy
CC(=S)O[SiH2]Cl,0
CC(=O)S[SiH2]Cl,17
C/C=[O+]\[SiH]([S-])Cl,37
C=C(O)S[SiH2]Cl,100